Loss of hydrogen bromide: 6 computed examples (electronic energies, gas phase; products apart; closed-shell steps only; machine-learned potential, ±0.6 kcal/mol)

(barrier, reaction energy; kcal/mol)
CC(Br)(CO)CC=N → Br.C/C(=C\O)CC=N: 49.7, +21.3
CC(Br)(CO)CC=N → Br.C/C(=C/C=N)CO: 51.2, +19.1
CC(C)=NC(Cl)Br → Br.C=C(C)/N=C\Cl: 35.1, +15.6
F[C@]1(Br)C[C@H]2N[C@@H]1CS2 → Br.FC1=C2CSC(C1)N2: 68.0, +63.9
F[C@]1(Br)C[C@H]2N[C@@H]1CS2 → Br.FC1=C[C@H]2N[C@@H]1CS2: 51.8, +27.9
CC(N)S/C=C(\O)Br → Br.CC(N)SC=C=O: 50.9, +12.5